Lowest calculated barriers found (gas phase, electronic energies; products apart; closed-shell steps only)

Reactions of CC1(C)O[SiH2]CCC1(O)F
  CC1(C)O[SiH2]CCC1=O.F   barrier 41.7 ± 0.7 kcal/mol; ΔE = 10.2 ± 0.7 kcal/mol
  C=C(C)C(O)(F)CC[SiH2]O   barrier 67.5 ± 0.7 kcal/mol; ΔE = 10.3 ± 0.7 kcal/mol
  CC1(C)O[SiH2]CC=C1F.O   barrier 80.7 ± 0.7 kcal/mol; ΔE = 21.9 ± 0.7 kcal/mol
  CC(C)O[SiH2]CCC(=O)F   barrier 86.1 ± 0.7 kcal/mol; ΔE = 2.2 ± 0.7 kcal/mol
  CC[SiH2]OC(C)(C)C(=O)F   barrier 87.2 ± 0.7 kcal/mol; ΔE = 4.3 ± 0.7 kcal/mol

Reactions of ClCC1(Cl)CCCN1
  Cl.ClCC1=NCCC1   barrier 17.2 ± 0.6 kcal/mol; ΔE = 13.0 ± 0.6 kcal/mol
  Cl.ClCC1=CCCN1   barrier 25.7 ± 0.6 kcal/mol; ΔE = 19.2 ± 0.6 kcal/mol
  Cl.Cl/C=C1\CCCN1   barrier 67.4 ± 0.6 kcal/mol; ΔE = 19.7 ± 0.6 kcal/mol
  N=C(CCl)CCCCl   barrier 71.8 ± 0.6 kcal/mol; ΔE = 9.9 ± 0.6 kcal/mol
  ClCC1(Cl)C[CH-]C[NH2+]1   barrier 85.2 ± 0.6 kcal/mol; ΔE = 80.0 ± 0.6 kcal/mol

Reactions of C=C1CCC(=O)S1
  O=C1CCC(=S)C1   barrier 60.0 ± 0.5 kcal/mol; ΔE = 7.0 ± 0.5 kcal/mol
  C=C(S)CC=C=O   barrier 66.9 ± 0.5 kcal/mol; ΔE = 31.2 ± 0.5 kcal/mol
  C=C1CC=C(O)S1   barrier 76.9 ± 0.5 kcal/mol; ΔE = 20.5 ± 0.5 kcal/mol
  CC(=S)CC=C=O   barrier 83.0 ± 0.5 kcal/mol; ΔE = 27.8 ± 0.5 kcal/mol
  C=C=CCC(=O)S   barrier 91.2 ± 0.5 kcal/mol; ΔE = 34.5 ± 0.5 kcal/mol
  C#CCCC(O)=S   barrier 97.1 ± 0.5 kcal/mol; ΔE = 36.9 ± 0.5 kcal/mol

Reactions of C=C(CO)NC12CP1CCO2
  C=C(CO)/N=C1\CP1CCO   barrier 56.0 ± 0.8 kcal/mol; ΔE = 18.6 ± 0.8 kcal/mol
  C=C(CO)/N=C1\CPCCO1   barrier 57.0 ± 0.8 kcal/mol; ΔE = -8.0 ± 0.8 kcal/mol
  C=C(CO)NC1C=PCCO1   barrier 62.0 ± 0.8 kcal/mol; ΔE = 0.6 ± 0.8 kcal/mol

Reactions of C=NC1CC(C(C)=O)=CN1
  CC(=O)C1(C=N)CC=NC1   barrier 41.4 ± 0.7 kcal/mol; ΔE = -2.6 ± 0.7 kcal/mol
  CC(=O)[C@]12C=N[C@H](C1)NC2   barrier 43.2 ± 0.7 kcal/mol; ΔE = -2.6 ± 0.7 kcal/mol
  C=N[C@H]1C[C@]1(C=N)C(C)=O   barrier 49.0 ± 0.7 kcal/mol; ΔE = 20.9 ± 0.7 kcal/mol
  C=C(C(C)=O)C1CN=CN1   barrier 62.0 ± 0.7 kcal/mol; ΔE = -3.6 ± 0.7 kcal/mol
  C=NC1C/C(=C(\C)O)C=N1   barrier 83.8 ± 0.7 kcal/mol; ΔE = 10.1 ± 0.7 kcal/mol

Reactions of C=COC(C)OCC=O
  C=COCC=O.CC=O   barrier 46.6 ± 0.4 kcal/mol; ΔE = 10.3 ± 0.4 kcal/mol
  C[C@H]1OC=CO[C@H](C)O1   barrier 48.1 ± 0.4 kcal/mol; ΔE = -10.4 ± 0.4 kcal/mol
  C=CO.C=COC(C)=O   barrier 58.0 ± 0.4 kcal/mol; ΔE = -6.4 ± 0.4 kcal/mol
  C=COC=C.O=CCO   barrier 66.2 ± 0.4 kcal/mol; ΔE = 19.9 ± 0.4 kcal/mol
  C=C=O.CCOCC=O   barrier 71.0 ± 0.4 kcal/mol; ΔE = 11.1 ± 0.4 kcal/mol
  C=COC(C)O/C=C/O   barrier 71.6 ± 0.4 kcal/mol; ΔE = 9.4 ± 0.4 kcal/mol
  CC=O.O=CCCC=O   barrier 72.1 ± 2.1 kcal/mol; ΔE = -10.3 ± 0.4 kcal/mol

Reactions of CC(N)C(=O)CC=S
  C[C@H](N)[C@]1(O)C=CS1   barrier 55.1 ± 0.6 kcal/mol; ΔE = 10.5 ± 0.6 kcal/mol
  C=CS.CC(N)=C=O   barrier 55.1 ± 0.6 kcal/mol; ΔE = 34.9 ± 0.6 kcal/mol
  CC1NSCCC1=O   barrier 57.2 ± 0.6 kcal/mol; ΔE = -8.7 ± 0.6 kcal/mol
  CC(N)/C(O)=C/C=S   barrier 58.8 ± 0.6 kcal/mol; ΔE = -5.2 ± 0.6 kcal/mol
  C/C(N)=C(\O)CC=S   barrier 71.1 ± 0.6 kcal/mol; ΔE = 8.2 ± 0.6 kcal/mol
  C=CC(=O)CC=S.N   barrier 76.0 ± 0.6 kcal/mol; ΔE = 17.0 ± 0.6 kcal/mol

Reactions of CC1(C)NCC1(F)F
  C=C(C)C(F)(F)CN   barrier 69.5 ± 0.6 kcal/mol; ΔE = -6.8 ± 0.6 kcal/mol
  CC1(C)NC=C1F.F   barrier 71.8 ± 0.6 kcal/mol; ΔE = 28.0 ± 0.6 kcal/mol
  CC(C)(F)C1(F)CN1   barrier 82.2 ± 0.6 kcal/mol; ΔE = 5.4 ± 0.6 kcal/mol